Easiest reactions found, calculated (gas phase, electronic energies; products apart; machine-learned potential, ±0.5 kcal/mol)

Reactant: COP(=O)(O)OCCN
Product: C=CN.COP(=O)(O)O
Barrier: 48 kcal/mol
Reaction energy: 10 kcal/mol


Reactant: COP(=O)(O)OC
Product: COP(=O)([O-])[OH+]C
Barrier: 45 kcal/mol
Reaction energy: 31 kcal/mol

Reactant: COP(=O)(O)OC
Product: COP1(O)(O)CO1
Barrier: 67 kcal/mol
Reaction energy: 47 kcal/mol